Easiest reactions found, calculated (electronic energies, gas phase; relative to separate molecules; products apart, ions in contact; closed-shell steps only; from a machine-learned potential)

From CC(C)(O)/C(S)=C/C=S

| product | barrier (eV) | reaction energy (eV) | kind |
|---|---|---|---|
| CC(C)(O)C(=S)C1CS1 | 2.14 ± 0.09 | 0.01 ± 0.03 |  |
| CC(C)(O)C1C=CSS1 | 2.31 ± 0.03 | -0.59 ± 0.03 |  |
| CC(C)(O)C(=S)CC=S | 2.39 ± 0.03 | 0.26 ± 0.03 | [1,3] hydrogen shift |
| CC(C)(O)C(S)=C=CS | 2.66 ± 0.03 | 0.80 ± 0.03 | [1,3] hydrogen shift |
| C=C(C)/C(S)=C/C=S.O | 3.15 ± 0.03 | 0.66 ± 0.03 | loss of water |
| CC(C)=C(S)/C=C/SO | 3.65 ± 0.03 | 0.60 ± 0.03 | [1,5] shift of a group |

* * *

From CC(C)(N)NBr.S=NC1CN1

| product | barrier (eV) | reaction energy (eV) | kind |
|---|---|---|---|
| CC(C)(N)N(Br)SNC1CN1 | 0.98 ± 0.03 | -1.03 ± 0.03 | addition |
| CC(C)(NBr)NSNC1CN1 | 1.19 ± 0.03 | -1.19 ± 0.03 | addition |
| CC(C)(N)N(Br)CC(N)N=S | 2.72 ± 0.09 | -1.18 ± 0.09 |  |

* * *

From COC[O+](CBr)C(C)(C)C

| product | barrier (eV) | reaction energy (eV) | kind |
|---|---|---|---|
| C=O.C[O+](CBr)C(C)(C)C | 2.61 ± 0.03 | 0.18 ± 0.03 | loss of formaldehyde |

* * *

From CC1(C)CC(F)S1

| product | barrier (eV) | reaction energy (eV) | kind |
|---|---|---|---|
| C=C(C)C.FC=S | 2.23 ± 0.09 | 1.11 ± 0.02 | retro-[2+2] cycloaddition |
| C=C(C)CC(F)S | 2.43 ± 0.09 | 0.23 ± 0.02 |  |
| C=CF.CC(C)=S | 2.70 ± 0.09 | 1.16 ± 0.02 | retro-[2+2] cycloaddition |
| CC1(C)C=CS1.F | 3.72 ± 0.02 | 0.74 ± 0.02 | loss of hydrogen fluoride |